Easiest reactions found, calculated (gas phase, electronic energies; relative to separate molecules; products apart, ions in contact; closed-shell steps only; from a machine-learned potential)

**C=C1CC(OCC)CO1**
* C=C1C=CCO1.CCO, ΔE 0.55 ± 0.02 eV   barrier 2.87 ± 0.02 eV
* C=C(C)O/C=C/OCC, ΔE 0.77 ± 0.02 eV   barrier 3.64 ± 0.09 eV
* C=C=CC(CO)OCC, ΔE 1.18 ± 0.02 eV   barrier 3.71 ± 0.02 eV

**C/C(F)=C(/C)S.O=C(S)Cl**
* CC(=S)[C@@](C)(F)[C@@](O)(S)Cl, ΔE -0.19 ± 0.03 eV   barrier 1.33 ± 0.03 eV
* CC(=S)[C@@](C)(F)[C@](O)(S)Cl, ΔE -0.14 ± 0.03 eV   barrier 1.40 ± 0.03 eV
* C/C(F)=C(/C)SC(=O)Cl.S, ΔE -0.19 ± 0.03 eV   barrier 1.81 ± 0.03 eV
* C=C(F)[C@@](C)(S)[C@](O)(S)Cl, ΔE 0.23 ± 0.03 eV   barrier 1.83 ± 0.03 eV
* C[C@@](F)(Cl)[C@](C)(S)C(=O)S, ΔE -0.76 ± 0.03 eV   barrier 1.84 ± 0.03 eV
* C=C(S)[C@@](C)(F)O[C@@H](S)Cl, ΔE 0.18 ± 0.03 eV   barrier 2.13 ± 0.03 eV

**O=C1CN=C[BH-]1[SH+]CS**
* OC12CN=C[BH-]1[SH+]CS2, ΔE -0.37 ± 0.03 eV   barrier 1.18 ± 0.03 eV
* C=NCC(=O)BSCS, ΔE -0.29 ± 0.03 eV   barrier 1.48 ± 0.03 eV
* C/N=C\[BH-](C#[O+])SCS, ΔE -0.56 ± 0.03 eV   barrier 1.73 ± 0.03 eV
* O=C1CNC=[B-]1[SH+]CS, ΔE 0.32 ± 0.03 eV   barrier 3.11 ± 0.03 eV

**CCP(=O)(O)O**
* CCP(=O)([O-])[OH2+], ΔE 1.38 ± 0.02 eV   barrier 1.92 ± 0.02 eV
* CCP(=O)=O.O, ΔE 1.95 ± 0.02 eV   barrier 2.09 ± 0.02 eV
* CC.O=P(=O)O, ΔE 1.83 ± 0.02 eV   barrier 2.92 ± 0.02 eV
* CC=P(O)(O)O, ΔE 1.97 ± 0.02 eV   barrier 2.98 ± 0.02 eV
* OP1(O)(O)CC1, ΔE 2.63 ± 0.02 eV   barrier 3.14 ± 0.02 eV

**CN(C)CP(=O)(O)O**
* CN(C)CP(=O)([O-])[OH2+], ΔE 1.51 ± 0.02 eV   barrier 2.05 ± 0.02 eV
* CN(C)C=P(O)(O)O, ΔE 1.84 ± 0.02 eV   barrier 2.75 ± 0.02 eV
* CN(C)C.O=P(=O)O, ΔE 1.81 ± 0.03 eV   barrier 3.01 ± 0.02 eV
* C[N+](C)(C)P(=O)([O-])O, ΔE -0.38 ± 0.02 eV   barrier 3.06 ± 0.02 eV
* CN1CP(O)(O)(O)C1, ΔE 1.79 ± 0.02 eV   barrier 3.06 ± 0.02 eV
* C=NC.C=P(O)(O)O, ΔE 2.36 ± 0.02 eV   barrier 3.61 ± 0.03 eV

**F/C(S)=C\SCC=S**
* C=CSC(F)(S)C=S, ΔE 0.18 ± 0.02 eV   barrier 0.93 ± 0.03 eV
* C=CS.FC(S)=C=S, ΔE 1.45 ± 0.02 eV   barrier 2.02 ± 0.02 eV
* F.S=C=CSCC=S, ΔE 0.48 ± 0.02 eV   barrier 2.34 ± 0.02 eV
* C=C=S.FC(S)C=S, ΔE 1.07 ± 0.02 eV   barrier 2.74 ± 0.02 eV

**C/C(S)=C(/C=O)C(C)N**
* CC(=S)/C(=C\O)C(C)N, ΔE -0.05 ± 0.03 eV   barrier 0.17 ± 0.03 eV
* C/C=C(/C=O)C(C)=S.N, ΔE 0.53 ± 0.03 eV   barrier 2.33 ± 0.03 eV
* C.C=C(S)/C(C=O)=C\N, ΔE 0.54 ± 0.03 eV   barrier 3.36 ± 0.03 eV

**CCC(C)(O)N([SiH3])OC**
* CC/C(O)=N/C.CO[SiH3], ΔE -1.44 ± 0.03 eV   barrier 2.15 ± 0.03 eV
* CCC(C)(O)N=[SiH2].CO, ΔE -0.01 ± 0.03 eV   barrier 2.80 ± 0.03 eV
* CCC(C)=O.CON[SiH3], ΔE 0.53 ± 0.03 eV   barrier 2.94 ± 0.03 eV
* C.CCC(=O)N([SiH3])OC, ΔE -0.16 ± 0.03 eV   barrier 3.44 ± 0.03 eV
* CC.CON([SiH3])C(C)=O, ΔE -0.06 ± 0.03 eV   barrier 3.55 ± 0.03 eV

**CC(O)(O)[C@@H]1C[C@@H](CO)S1**
* CC(=O)[C@@H]1C[C@@H](CO)S1.O, ΔE 0.51 ± 0.03 eV   barrier 2.09 ± 0.03 eV
* CC(O)(O)C(S)C/C=C/O, ΔE 0.16 ± 0.03 eV   barrier 2.89 ± 0.09 eV
* C=C1CC(C(C)(O)O)S1.O, ΔE 0.53 ± 0.03 eV   barrier 3.48 ± 0.03 eV
* C.O=C(O)[C@@H]1C[C@@H](CO)S1, ΔE 0.09 ± 0.03 eV   barrier 3.65 ± 0.03 eV

**N[C@@H]1C(=O)[C@]12CO2**
* [NH2+]=C/C([O-])=C1/CO1, ΔE -0.38 ± 0.02 eV   barrier 0.31 ± 0.02 eV
* N/C=C1/COC1=O, ΔE -2.91 ± 0.02 eV   barrier 1.56 ± 0.02 eV

**C[C@@H]1C[C@@H](S)[C@@H]2N[C@@H]21**
* C[C@H]1[CH-][NH+]=C[C@H](S)C1, ΔE 0.78 ± 0.02 eV   barrier 2.69 ± 0.09 eV
* C[C@H]1CN[C@@H]2S[C@@H]2C1, ΔE -0.40 ± 0.02 eV   barrier 2.70 ± 0.02 eV
* C[C@@H]1C[C@@H](S)CC1=N, ΔE -0.69 ± 0.02 eV   barrier 2.83 ± 0.09 eV
* C[C@@H]1CC(S)=C[C@@H]1N, ΔE -0.45 ± 0.02 eV   barrier 3.06 ± 0.02 eV

**[O-]CCC(Cl)Br**
* C=CCl.C=O.[Br-], ΔE -1.15 ± 0.03 eV   barrier 0.41 ± 0.02 eV
* OCC[C-](Cl)Br, ΔE 0.07 ± 0.02 eV   barrier 0.42 ± 0.02 eV
* ClC1CCO1.[Br-], ΔE -1.49 ± 0.02 eV   barrier 0.47 ± 0.02 eV
* C=CBr.C=O.[Cl-], ΔE -0.85 ± 0.02 eV   barrier 0.68 ± 0.02 eV
* BrC1CCO1.[Cl-], ΔE -1.18 ± 0.02 eV   barrier 0.68 ± 0.02 eV
* OC/C=C/Cl.[Br-], ΔE -1.96 ± 0.02 eV   barrier 1.22 ± 0.02 eV
* OC/C=C\Cl.[Br-], ΔE -1.64 ± 0.02 eV   barrier 1.32 ± 0.02 eV
* O[CH-]CC(Cl)Br, ΔE 1.40 ± 0.02 eV   barrier 2.50 ± 0.02 eV